Calculated reaction path (gas phase, no zero-point energy; ±0.6 kcal/mol)

CC#CC(F)(S)C#N → CC#CC(=S)C#N.F (loss of hydrogen fluoride)

Reactant (Å):
C 2.33 1.28 -0.16
C 1.02 0.65 -0.09
C -0.07 0.14 -0.04
C -1.39 -0.47 0.04
F -2.36 0.46 -0.26
S -1.61 -1.09 1.73
C -1.54 -1.57 -0.93
N -1.68 -2.44 -1.67
H 2.25 2.28 -0.57
H 2.99 0.70 -0.80
H 2.77 1.34 0.83
H -2.74 -1.75 1.45

Transition state (Å), 46.4 kcal/mol above it:
C 2.52 0.66 -0.43
C 1.15 0.23 -0.20
C 0.01 -0.13 0.00
C -1.30 -0.61 0.24
F -2.17 0.79 0.91
S -1.67 -1.58 1.64
C -2.11 -0.80 -0.95
N -2.72 -1.00 -1.91
H 2.54 1.48 -1.14
H 3.09 -0.17 -0.84
H 2.98 0.98 0.50
H -2.29 -0.10 1.70

Product (Å), at -6.0 kcal/mol:
C 3.00 0.05 -0.50
C 1.68 -0.31 -0.01
C 0.58 -0.62 0.41
C -0.70 -0.95 0.90
F -4.85 1.90 -0.88
S -1.01 -1.99 2.12
C -1.81 -0.28 0.26
N -2.73 0.23 -0.21
H 2.92 0.82 -1.26
H 3.50 -0.82 -0.92
H 3.61 0.43 0.33
H -4.16 1.30 -0.72

Bond lengths, start to saddle to product (Å; atoms in order): C4–F5 1.38, 1.78, 5.34; S6–H12 1.34, 1.61, 5.36; F5–H12 2.83, 1.20, 0.93


N#CC(N)CC(F)(F)F → N=CCC(F)(F)F.[C-]#[NH+]

Reactant (Å):
C 0.79 0.16 -0.07
C -0.53 -0.54 0.23
C -1.60 0.43 0.57
N -2.44 1.15 0.90
C 0.80 0.94 -1.36
F 0.48 0.17 -2.40
F -0.06 1.96 -1.34
F 2.02 1.44 -1.59
N -0.31 -1.52 1.29
H 1.56 -0.61 -0.16
H 1.07 0.83 0.74
H -0.85 -1.08 -0.66
H -1.15 -2.06 1.45
H -0.10 -1.05 2.16

Transition state (Å), 58.8 kcal/mol above it:
C 1.07 0.02 -0.01
C -0.24 -0.64 0.21
C -2.42 0.50 -0.07
N -3.14 -0.27 0.44
C 1.08 0.98 -1.18
F 0.54 0.43 -2.27
F 0.44 2.11 -0.92
F 2.35 1.29 -1.48
N -0.62 -1.01 1.38
H 1.79 -0.76 -0.26
H 1.41 0.55 0.87
H -0.83 -0.97 -0.63
H -1.61 -1.28 1.45
H -0.13 -0.71 2.21

Product (Å), at +28.7 kcal/mol:
C 1.37 -0.12 0.00
C -0.11 -0.33 0.05
C -4.67 -1.02 0.16
N -3.59 -0.81 0.55
C 1.76 1.00 -0.93
F 1.35 0.75 -2.18
F 1.21 2.16 -0.55
F 3.08 1.16 -0.96
N -0.83 -0.34 1.09
H 1.86 -1.02 -0.37
H 1.77 0.11 0.99
H -0.61 -0.50 -0.90
H -2.63 -0.64 0.86
H -0.29 -0.17 1.94

Changing bonds at start, saddle and product (Å; atoms numbered as listed): C2–C3 1.48, 2.48, 4.61; N9–H13 1.01, 1.02, 1.83; N4–H13 3.49, 2.10, 1.02


CC(C)([SiH3])CC=S → CC1(C)CCS[SiH2]1

Reactant (Å):
C 1.25 -0.61 -0.76
C 0.07 0.19 -0.19
C 0.29 1.67 -0.55
Si -1.55 -0.37 -1.01
C 0.06 0.11 1.34
C -0.23 -1.18 2.02
S -0.82 -2.53 1.36
H 1.31 -0.51 -1.84
H 1.17 -1.67 -0.53
H 2.19 -0.24 -0.34
H 0.38 1.81 -1.62
H 1.20 2.04 -0.08
H -0.54 2.29 -0.20
H -1.83 0.61 -2.09
H -1.47 -1.70 -1.63
H -2.68 -0.31 -0.05
H 1.03 0.47 1.72
H -0.67 0.83 1.74
H -0.04 -1.16 3.09

Transition state (Å), 40.0 kcal/mol above it:
C 1.54 -0.39 -0.83
C 0.28 0.21 -0.21
C 0.17 1.68 -0.61
Si -1.36 -0.63 -0.75
C 0.19 0.05 1.32
C -0.86 -1.01 1.59
S -0.58 -2.52 0.88
H 1.50 -0.33 -1.92
H 1.66 -1.43 -0.53
H 2.41 0.18 -0.50
H 0.16 1.80 -1.69
H 1.03 2.24 -0.22
H -0.74 2.15 -0.22
H -1.66 0.06 -2.04
H -2.33 -1.75 -0.74
H -1.89 -0.33 0.78
H 1.14 -0.27 1.75
H -0.10 0.99 1.79
H -1.44 -0.97 2.51

Product (Å), at -42.5 kcal/mol:
C 1.49 0.57 -0.96
C 0.17 0.21 -0.29
C -0.73 1.44 -0.23
Si -0.73 -1.21 -1.14
C 0.43 -0.33 1.13
C -0.82 -0.93 1.75
S -1.65 -2.09 0.58
H 1.33 0.93 -1.98
H 2.17 -0.28 -1.02
H 2.00 1.37 -0.41
H -0.91 1.84 -1.22
H -0.26 2.22 0.37
H -1.71 1.21 0.22
H 0.19 -2.16 -1.81
H -1.72 -0.76 -2.13
H -1.54 -0.16 2.02
H 1.20 -1.11 1.08
H 0.81 0.47 1.77
H -0.59 -1.51 2.64

Changing bonds at start, saddle and product (Å; atoms numbered as listed): Si4–H16 1.48, 1.65, 3.42; Si4–S7 3.29, 2.61, 2.13; C6–H16 3.33, 1.48, 1.09